Calculated reaction energies (gas phase, no zero-point energy; relative to separate molecules; machine-learned potential, ±0.6 kcal/mol)

**CC(=O)NC1CO1.OO**

| product | reaction energy (kcal/mol) |
|---|---|
| C[C@](O)(N[C@@H]1CO1)OO | -4.4 |

---

**C/C=C/CC#N.C[C@@H](N)[C@H](C)S**

| product | reaction energy (kcal/mol) |
|---|---|
| CC[C@H](CC#N)S[C@@H](C)[C@@H](C)N | -21.7 |
| CC[C@H](CC#N)N[C@H](C)[C@H](C)S | -17.8 |

---

**CC1CNCC=C=N1**

| product | reaction energy (kcal/mol) |
|---|---|
| C/C=C\NCCC#N | -32.6 |
| C[C@H]1CNC[C@H]1C#N | -43.7 |
| C#CN1CNCC1C | +2.9 |
| C=CC1=NC(C)CN1 | -38.1 |